CSC(C)Br with 5 partners: lowest computed barriers found (gas phase, no zero-point energy; reactants and products apart; closed-shell steps only; ±0.6 kcal/mol)

| partner | products | barrier (kcal/mol) | reaction energy (kcal/mol) |
|---|---|---|---|
| dimethylborane | CB(C)Br.CCSC | 24 | -33 |
| cyclopentadiene | CS[C@H](C)[C@H]1C=C[C@@H](Br)C1 | 44 | -21 |
| phosphoric acid | CSC(C)(Br)P(O)(O)(O)O | 46 | 29 |
| hydrogen bromide | CBr.CC(S)Br | 62 | 5 |
| hydrazine | CC(S)Br.CNN | 73 | 6 |